Calculated start, saddle point and product (gas phase, no zero-point energy; ±0.7 kcal/mol)

CSCC(=O)Cl.[Br-] → CSCC(=O)Br.[Cl-] (substitution at carbon)

Reactant (Å):
C -0.56 0.01 -0.52
C 0.41 -1.07 -0.87
O 0.95 -1.87 -0.18
Cl 0.76 -1.05 -2.65
S -0.73 0.29 1.24
C 0.94 0.84 1.61
H -0.30 0.92 -1.05
H -1.57 -0.30 -0.89
H 0.96 1.13 2.66
H 1.21 1.70 1.00
H 1.66 0.04 1.45
Br -3.74 -0.79 -1.55

Transition state (Å), 9 kcal/mol above it:
C -0.47 0.49 -0.68
C -0.23 -0.99 -0.95
O 0.58 -1.68 -0.41
Cl 0.17 -0.79 -3.08
S -0.87 0.83 1.04
C 0.74 0.54 1.79
H 0.44 1.01 -0.95
H -1.29 0.84 -1.29
H 0.64 0.73 2.85
H 1.49 1.22 1.37
H 1.05 -0.49 1.61
Br -2.23 -1.86 -1.05

Product (Å), at +7 kcal/mol:
C -0.46 0.40 -0.66
C -0.36 -1.10 -0.70
O 0.56 -1.77 -0.40
Cl 0.18 -0.34 -3.49
S -0.86 0.92 1.03
C 0.73 0.58 1.81
H 0.49 0.81 -0.99
H -1.25 0.75 -1.32
H 0.61 0.78 2.88
H 1.50 1.23 1.40
H 1.01 -0.46 1.67
Br -2.14 -1.96 -0.97

Changing bonds at start, saddle and product (Å; atoms numbered as listed): C2-Cl4 1.81, 2.18, 2.94; C2-Br12 4.22, 2.18, 2.00